Isomers by computed energy, kcal/mol (gas phase, no zero-point energy; best shapes found; from a machine-learned potential)

NCN(N)/C=N\O < NCN(N)CN=O < NCN([O-])CN=[NH2+]
0, 19 ± 1, 26 ± 2

O=C(C=S)OC(=O)ON=S < O=CC(=S)OC(=O)ON=S < O=C(ON=S)O[C@]12O[C@H]1S2
0, 6 ± 1, 64 ± 1